Hydrogen shift: 6 computed examples (gas phase, electronic energies; closed-shell steps only; from a machine-learned potential)

(barrier; kcal/mol)
ClCCC1=NOC=NC1 → ClCCC1=CN=C[OH+][N-]1: 60.6 ± 0.7
CC(=O)C(C)C1=CNCO1 → CC(=O)[C@H](C)[C@@H]1[CH-][NH+]=CO1: 64.1 ± 0.7
NSC1OC=C(O)[SiH2]1 → NSC1[OH+]C=C(O)[SiH-]1: 72.9 ± 0.6
C[C@H]1C[C@@H](C(=O)Cl)CN1 → C[C@H]1[CH-][C@@H](C(=O)Cl)C[NH2+]1: 73.5 ± 0.6
CCC1O[SiH2]COC1=S → CC[C@H]1O[SiH2]C=[O+][C@H]1[S-]: 68.9 ± 2.1
CB1CCCCS1 → C[BH-]1CCCC=[S+]1: 56.3 ± 0.5